CC(=O)CCC(N)=O with 5 partners: lowest computed barriers found (electronic energies, gas phase; reactants and products apart; closed-shell steps only)

barrier and reaction energy in eV
formonitrile oxide → CC(=O)CCC(=N)O/C=N\O   0.60 ± 0.03   -0.48 ± 0.03
hydrogen chloride → CC(=O)CCC(N)(O)Cl   0.64 ± 0.03   +0.27 ± 0.03
phosphine → CC(O)(P)CCC(N)=O   2.08 ± 0.03   -0.25 ± 0.03
isoprene → C=CC(C)(C)CC(=O)CCC(N)=O   2.38 ± 0.10   -0.78 ± 0.04
dimethylamine → CCC(N)=O.CNCC(C)=O   3.74 ± 0.03   +0.05 ± 0.03